Calculated reaction path (gas phase, electronic energies; ±0.6 kcal/mol)

CCC/C=C\CCS → C=CCCCC.C=S

22
reactant, positions in Å
C -2.089 0.165 -2.616
C -0.753 -0.366 -2.118
C -0.727 -0.533 -0.600
C 0.576 -1.095 -0.124
C 1.495 -0.488 0.635
C 1.415 0.885 1.226
C 1.295 0.848 2.749
S -0.299 0.211 3.334
H -2.303 1.142 -2.183
H -2.100 0.268 -3.700
H -2.902 -0.506 -2.335
H -0.537 -1.329 -2.587
H 0.052 0.309 -2.414
H -1.536 -1.209 -0.309
H -0.940 0.422 -0.119
H 0.802 -2.099 -0.473
H 2.397 -1.042 0.871
H 0.576 1.447 0.819
H 2.327 1.431 0.974
H 2.101 0.261 3.187
H 1.358 1.855 3.162
H -0.218 -0.966 2.703

22
transition state, 42.9 kcal/mol above the reactant
C -1.973 0.260 -2.498
C -0.747 -0.356 -1.842
C -0.908 -0.490 -0.333
C 0.298 -1.137 0.333
C 1.531 -0.398 0.420
C 1.543 0.913 0.861
C 1.202 0.703 2.787
S -0.151 -0.231 3.175
H -2.166 1.257 -2.101
H -1.847 0.348 -3.577
H -2.859 -0.347 -2.313
H -0.553 -1.343 -2.270
H 0.136 0.250 -2.055
H -1.791 -1.094 -0.112
H -1.101 0.488 0.112
H 0.442 -2.167 0.011
H 2.459 -0.958 0.465
H 0.688 1.539 0.649
H 2.490 1.435 0.914
H 2.175 0.338 3.095
H 1.092 1.777 2.881
H 0.031 -1.174 1.480

22
product, 26.7 kcal/mol relative to the reactant
C -1.968 0.413 -2.245
C -0.715 -0.307 -1.768
C -0.745 -0.589 -0.271
C 0.510 -1.277 0.247
C 1.745 -0.429 0.328
C 1.818 0.891 0.154
C 0.538 0.775 3.284
S -0.795 -0.076 3.585
H -2.076 1.376 -1.745
H -1.940 0.595 -3.318
H -2.861 -0.173 -2.027
H -0.609 -1.256 -2.301
H 0.168 0.284 -2.017
H -1.606 -1.226 -0.054
H -0.916 0.340 0.281
H 0.729 -2.148 -0.379
H 2.657 -0.961 0.579
H 0.951 1.484 -0.104
H 2.759 1.413 0.255
H 1.531 0.352 3.401
H 0.495 1.806 2.948
H 0.323 -1.679 1.248

Bond lengths, start to saddle to product (Å; atoms in order): C6–C7 1.53, 1.97, 3.38; S8–H22 1.34, 1.95, 3.05; C4–H22 2.94, 1.18, 1.10


NC1=C=C(Cl)OCC1 → N=C1C=C(Cl)OCC1 ([1,3] hydrogen shift)

14
reactant, positions in Å
N -0.449 -0.985 -1.912
C -0.532 -0.239 -0.788
C -1.519 -0.338 0.145
C -1.181 -0.030 1.401
Cl -2.301 0.400 2.639
O 0.078 -0.010 1.909
C 1.109 0.037 0.910
C 0.631 0.636 -0.414
H -1.230 -1.568 -2.152
H 0.202 -0.747 -2.635
H 1.463 -0.983 0.746
H 1.906 0.630 1.351
H 0.321 1.669 -0.279
H 1.450 0.603 -1.134

14
transition state, 28.6 kcal/mol above the reactant
N -0.754 -0.586 -2.062
C -0.319 -0.227 -0.889
C -1.387 -0.527 0.014
C -1.178 -0.139 1.284
Cl -2.369 -0.212 2.519
O -0.024 0.384 1.788
C 1.134 0.082 1.009
C 0.946 0.430 -0.463
H -1.801 -0.925 -1.425
H -0.223 -0.487 -2.920
H 1.338 -0.987 1.106
H 1.942 0.649 1.460
H 0.834 1.509 -0.588
H 1.810 0.108 -1.043

14
product, -38.9 kcal/mol relative to the reactant
N -0.528 -0.651 -2.262
C -0.333 -0.273 -1.055
C -1.369 -0.489 -0.054
C -1.159 -0.124 1.221
Cl -2.381 -0.214 2.419
O -0.010 0.348 1.727
C 1.131 0.049 0.907
C 0.887 0.447 -0.534
H -2.318 -0.902 -0.353
H 0.282 -0.421 -2.837
H 1.320 -1.024 0.981
H 1.954 0.596 1.355
H 0.714 1.523 -0.587
H 1.761 0.211 -1.141

Bond lengths, start to saddle to product (Å; atoms in order): N1–H9 1.00, 1.27, 2.63; C3–H9 2.62, 1.55, 1.08


BrCC#CC1CO1 → O=CCC#CCBr

12
reactant, positions in Å
Br 2.309 -2.695 -1.001
C 1.995 -1.572 0.569
C 1.039 -0.526 0.289
C 0.238 0.348 0.067
C -0.717 1.391 -0.211
C -2.096 1.058 -0.582
O -1.793 1.538 0.724
H 1.639 -2.243 1.344
H 2.965 -1.173 0.843
H -0.305 2.330 -0.559
H -2.377 0.015 -0.633
H -2.652 1.745 -1.207

12
transition state, 51.9 kcal/mol above the reactant
Br 2.626 -2.644 -0.763
C 2.150 -1.359 0.643
C 1.134 -0.449 0.185
C 0.258 0.296 -0.224
C -0.724 1.125 -0.726
C -2.142 1.019 -0.267
O -2.193 0.839 1.079
H 1.813 -1.957 1.483
H 3.076 -0.850 0.890
H -0.425 1.952 -1.355
H -2.688 0.259 -0.845
H -2.641 1.984 -0.461

12
product, -22.9 kcal/mol relative to the reactant
Br 2.508 -2.827 -0.772
C 1.935 -1.533 0.577
C 0.911 -0.649 0.065
C 0.061 0.098 -0.347
C -0.970 1.007 -0.822
C -1.928 1.474 0.254
O -1.880 1.149 1.409
H 1.577 -2.121 1.415
H 2.830 -0.990 0.859
H -0.525 1.899 -1.272
H -1.565 0.544 -1.614
H -2.707 2.166 -0.112

Changing bonds at start, saddle and product (Å; atoms numbered as listed): C5–O7 1.43, 2.34, 2.41; C6–H11 1.08, 1.10, 2.12; C5–H11 2.20, 2.15, 1.09